Loss of ammonia, calculated (gas phase, no zero-point energy; products apart; closed-shell steps only)

reaction energy, barrier in kcal/mol
C=C[C@H]([C@H](C)N)[C@@H](S)CON → C=C/C(=C/C)C(S)CON.N: 10.6 ± 0.8, 61.2 ± 0.8
C[C@@]1(N)CNOCC[C@H]1Cl → C=C1CNOCCC1Cl.N: 19.4 ± 0.7, 80.9 ± 0.7
C=C(CC)[C@@H](C)[C@@](C)(N)O → C=C(CC)C(C)C(C)=O.N: 6.0 ± 0.7, 41.6 ± 0.7
CCN(N)CF → C/C=N/CF.N: -10.2 ± 0.4, 77.7 ± 0.4
CCN(N)CF → CC/N=C\F.N: -11.6 ± 0.4, 71.4 ± 2.0
CO[C@@](N)(O)S[C@@H](C)PC → COC(=O)SC(C)PC.N: -10.2 ± 0.7, 34.9 ± 0.7